Computed reactions, easiest found (gas phase, no zero-point energy; products apart; closed-shell steps only)

Reactant: SC1CC1
Product: CCC=S
Barrier: 59 ± 1 kcal/mol
Reaction energy: -9 ± 1 kcal/mol

Reactant: SC1CC1
Product: C=CCS
Barrier: 67 ± 2 kcal/mol
Reaction energy: -6 ± 1 kcal/mol

Reactant: SC1CC1
Product: C/C=C/S
Barrier: 67 ± 1 kcal/mol
Reaction energy: -8 ± 1 kcal/mol

Reactant: SC1CC1
Product: C1CSC1
Barrier: 71 ± 1 kcal/mol
Reaction energy: -7 ± 1 kcal/mol

Reactant: SC1CC1
Product: C=C(C)S
Barrier: 72 ± 2 kcal/mol
Reaction energy: -10 ± 1 kcal/mol

Reactant: SC1CC1
Product: C1=CC1.S
Barrier: 87 ± 1 kcal/mol
Reaction energy: 48 ± 1 kcal/mol

Reactant: CP(C)CCN
Product: C=CP(C)C.N
Barrier: 64 ± 1 kcal/mol
Reaction energy: 15 ± 1 kcal/mol

Reactant: CP(C)CCN
Product: C.CP1CCN1
Barrier: 82 ± 1 kcal/mol
Reaction energy: 16 ± 1 kcal/mol

Reactant: CP(C)CCN
Product: C1CN1.CPC
Barrier: 101 ± 2 kcal/mol
Reaction energy: 41 ± 1 kcal/mol

Reactant: CP(C)CCN
Product: C=N.CP(C)C
Barrier: 104 ± 1 kcal/mol
Reaction energy: 20 ± 1 kcal/mol

Reactant: CP(C)CCN
Product: CP(C)CC=N.[H][H]
Barrier: 106 ± 1 kcal/mol
Reaction energy: 28 ± 1 kcal/mol

Reactant: O=NC#CC1=C(S)C=CC1
Product: O=NC=C=C1CC=CC1=S
Barrier: 26 ± 1 kcal/mol
Reaction energy: -6 ± 1 kcal/mol

Reactant: O=NC#CC1=C(S)C=CC1
Product: C=CCC(=C=S)C#CN=O
Barrier: 74 ± 2 kcal/mol
Reaction energy: 30 ± 1 kcal/mol

Reactant: O=NC#CC1=C(S)C=CC1
Product: O=NC1=C=C=C(S)C=CC1
Barrier: 94 ± 1 kcal/mol
Reaction energy: 29 ± 2 kcal/mol

Reactant: CC(=O)CC(N)S
Product: CC(=O)CC([NH3+])[S-]
Barrier: 31 ± 1 kcal/mol
Reaction energy: 17 ± 1 kcal/mol

Reactant: CC(=O)CC(N)S
Product: C=C(C)O.NC=S
Barrier: 39 ± 1 kcal/mol
Reaction energy: 19 ± 1 kcal/mol

Reactant: CC(=O)CC(N)S
Product: CC(=O)CC=N.S
Barrier: 42 ± 1 kcal/mol
Reaction energy: 19 ± 1 kcal/mol

Reactant: CC(=O)CC(N)S
Product: C[C@@]1(O)C[C@@H](N)S1
Barrier: 44 ± 1 kcal/mol
Reaction energy: 8 ± 1 kcal/mol

Reactant: CC(=O)CC(N)S
Product: C[C@@]1(O)C[C@H](N)S1
Barrier: 45 ± 1 kcal/mol
Reaction energy: 7 ± 1 kcal/mol

Reactant: CC(=O)CC(N)S
Product: C=C(C)O.N=CS
Barrier: 48 ± 1 kcal/mol
Reaction energy: 30 ± 1 kcal/mol

Reactant: CC(=O)CC(N)S
Product: CC(=O)/C=C/N.S
Barrier: 48 ± 1 kcal/mol
Reaction energy: 14 ± 1 kcal/mol

Reactant: CC(=O)CC(N)S
Product: C[C@@]1(O)C[C@@H](S)N1
Barrier: 56 ± 1 kcal/mol
Reaction energy: 16 ± 1 kcal/mol

Reactant: CC(=O)CC(N)S
Product: C/C(O)=C\C(N)S
Barrier: 69 ± 1 kcal/mol
Reaction energy: 14 ± 1 kcal/mol

Reactant: CC(=O)CC(N)S
Product: C=C(O)CC(N)S
Barrier: 70 ± 1 kcal/mol
Reaction energy: 13 ± 1 kcal/mol

Reactant: CC(=O)CC(N)S
Product: CC(C)=O.NC=S
Barrier: 78 ± 2 kcal/mol
Reaction energy: 8 ± 1 kcal/mol

Reactant: c1ccc(O[C@@H]2C[C@H]2c2cccs2)cc1
Product: C=C(/C=C1\CC=CS1)Oc1ccccc1
Barrier: 78 ± 1 kcal/mol
Reaction energy: 8 ± 1 kcal/mol

Reactant: c1ccc(O[C@@H]2C[C@H]2c2cccs2)cc1
Product: C1=C[C@@H]2C[C@@H](Oc3ccccc3)C=C1S2
Barrier: 91 ± 1 kcal/mol
Reaction energy: 47 ± 1 kcal/mol

Reactant: CS[C@@H]1C[C@H]1[Si](C)(C)C
Product: C=C(C[Si](C)(C)C)SC
Barrier: 70 ± 2 kcal/mol
Reaction energy: -9 ± 1 kcal/mol

Reactant: CS[C@@H]1C[C@H]1[Si](C)(C)C
Product: CS.C[Si](C)(C)C1C=C1
Barrier: 89 ± 1 kcal/mol
Reaction energy: 54 ± 1 kcal/mol

Reactant: CS[C@@H]1C[C@H]1[Si](C)(C)C
Product: C=[Si](C)C.CSC1CC1
Barrier: 93 ± 1 kcal/mol
Reaction energy: 55 ± 1 kcal/mol